Calculated reactions, lowest barriers found (gas phase, no zero-point energy; reactants and products apart; closed-shell steps only)

**[BH3-]/[O+]=C(\Cc1ccncc1)OO**
- [BH3-]/[O+]=C1\CC2(C=CN=CC2)OO1: activation energy 60.7 ± 0.8 kcal/mol   ΔE +19.0 ± 0.8 kcal/mol
- BC1C=C(CC(=O)OO)CC=N1: activation energy 70.8 ± 0.8 kcal/mol   ΔE +10.4 ± 0.8 kcal/mol

---

**CC(C)(Cl)C1SC1=O**
- CC(C)(Cl)C=S.[C-]#[O+]: activation energy 29.9 ± 0.6 kcal/mol   ΔE +3.9 ± 0.6 kcal/mol  (retro-[2+1] cycloaddition)
- CC(C)(Cl)C(S)=C=O: activation energy 47.1 ± 0.6 kcal/mol   ΔE +2.4 ± 0.6 kcal/mol
- CC(C)(Cl)C(=O)C=S: activation energy 51.0 ± 0.6 kcal/mol   ΔE +5.3 ± 0.6 kcal/mol
- CC(C)(Cl)C(=S)C=O: activation energy 54.6 ± 0.6 kcal/mol   ΔE +4.9 ± 0.6 kcal/mol
- C=C(C)C1SC1=O.Cl: activation energy 57.8 ± 0.6 kcal/mol   ΔE +19.1 ± 0.6 kcal/mol  (loss of hydrogen chloride)
- CC(C)=C1SC1=O.Cl: activation energy 59.5 ± 0.6 kcal/mol   ΔE +21.3 ± 0.6 kcal/mol  (loss of hydrogen chloride)

---

**CCC(C)C(=C=O)N(C)CC**
- C/C=[N+](C)\C(=C\[O-])C(C)CC: activation energy 32.1 ± 0.8 kcal/mol   ΔE +11.9 ± 0.8 kcal/mol  ([1,4] hydrogen shift)
- C=C.CCC(C)/C(C=O)=N/C: activation energy 57.8 ± 0.8 kcal/mol   ΔE +14.7 ± 0.8 kcal/mol  (loss of ethylene)
- C/C=N\C.CCC(C)C#CO: activation energy 63.4 ± 0.8 kcal/mol   ΔE +41.0 ± 0.8 kcal/mol
- C=CCC.CCN(C)C#CO: activation energy 67.2 ± 0.8 kcal/mol   ΔE +55.0 ± 0.8 kcal/mol

---

**C=CC1NCN1C**
- C=CC=N.C=NC: activation energy 40.2 ± 2.1 kcal/mol   ΔE +2.1 ± 0.5 kcal/mol  (retro-[2+2] cycloaddition)
- C=NCN/C=C\C: activation energy 41.3 ± 0.5 kcal/mol   ΔE -14.8 ± 0.5 kcal/mol
- C=NCN/C=C/C: activation energy 45.2 ± 0.5 kcal/mol   ΔE -14.2 ± 0.5 kcal/mol
- C=C/C=N\C.C=N: activation energy 49.1 ± 2.1 kcal/mol   ΔE +6.1 ± 0.5 kcal/mol  (retro-[2+2] cycloaddition)
- CN1C=CCNC1: activation energy 56.9 ± 2.1 kcal/mol   ΔE -26.2 ± 0.5 kcal/mol  ([1,3] shift of a group)

---

**C=CCC(O)/C(O)=C/NCC**
- CCN[C@H]1C(=O)[C@H](O)C[C@H]1C: activation energy 37.7 ± 0.8 kcal/mol   ΔE -24.9 ± 0.8 kcal/mol
- CCN[C@H]1C(=O)[C@@H](O)C[C@H]1C: activation energy 39.7 ± 0.8 kcal/mol   ΔE -24.5 ± 0.8 kcal/mol
- CCN[C@H]1C(O)=C(O)C[C@@H]1C: activation energy 76.8 ± 2.1 kcal/mol   ΔE -16.9 ± 0.8 kcal/mol
- CCN/C=C(\O)C1CCCO1: activation energy 79.5 ± 0.8 kcal/mol   ΔE -8.5 ± 0.8 kcal/mol

---

**OCOC1(Cl)CC=C1F**
- C=O.Cl.O=C1CC=C1F: activation energy 23.3 ± 0.7 kcal/mol   ΔE +20.6 ± 0.6 kcal/mol
- OCOC1=C(F)C(Cl)C1: activation energy 37.7 ± 0.6 kcal/mol   ΔE -0.6 ± 0.6 kcal/mol  ([1,3] shift of a group)
- C=O.OC1(Cl)CC=C1F: activation energy 50.2 ± 0.6 kcal/mol   ΔE +15.4 ± 0.6 kcal/mol  (loss of formaldehyde)
- FC1=C(Cl)CC1.O=CO: activation energy 50.6 ± 0.6 kcal/mol   ΔE -9.6 ± 0.6 kcal/mol  (loss of formic acid)
- F[C@]12CC[C@@]1(Cl)OCO2: activation energy 58.9 ± 0.6 kcal/mol   ΔE -21.4 ± 0.6 kcal/mol
- OCOC1CC(Cl)=C1F: activation energy 76.9 ± 0.8 kcal/mol   ΔE +1.2 ± 0.6 kcal/mol  ([1,3] shift of a group)

---

**CC[C@H]1P(C)[C@]1(C)F**
- C=PC(C)(F)CCC: activation energy 63.9 ± 2.1 kcal/mol   ΔE +3.1 ± 0.6 kcal/mol

---

**C[C@H](F)C1=C[C@@H](F)C1**
- C=C(/C=C/F)C(C)F: activation energy 32.4 ± 0.6 kcal/mol   ΔE -7.0 ± 0.6 kcal/mol  (ring opening)
- C=CC1=CC(F)C1.F: activation energy 59.1 ± 0.6 kcal/mol   ΔE +10.7 ± 0.6 kcal/mol  (loss of hydrogen fluoride)
- C/C(F)=C1/C=CC1.F: activation energy 63.5 ± 0.6 kcal/mol   ΔE +12.9 ± 0.6 kcal/mol  (loss of hydrogen fluoride)
- C/C=C1/C=C(F)C1.F: activation energy 74.1 ± 0.6 kcal/mol   ΔE +12.7 ± 0.6 kcal/mol  (loss of hydrogen fluoride)
- CC(F)C1=CC=C1.F: activation energy 78.1 ± 0.6 kcal/mol   ΔE +49.2 ± 0.6 kcal/mol  (loss of hydrogen fluoride)
- CC=C=CC(F)CF: activation energy 98.1 ± 0.6 kcal/mol   ΔE +8.1 ± 0.6 kcal/mol
- CC(F)=C=CC(C)F: activation energy 102.9 ± 0.6 kcal/mol   ΔE +5.9 ± 0.6 kcal/mol

---

**CC(C)(C)C[SiH](O)C=O**
- CC(C)(C)C[Si@H]1O[C@H]1O: activation energy 50.6 ± 0.6 kcal/mol   ΔE +29.1 ± 0.6 kcal/mol
- CC(C)(C)[C@H]1[C@H](O)[Si@@H]1O: activation energy 65.5 ± 2.1 kcal/mol   ΔE +25.5 ± 0.6 kcal/mol
- CC(C)(C)C.O=C[SiH]=O: activation energy 71.4 ± 0.6 kcal/mol   ΔE +44.5 ± 0.6 kcal/mol
- CC1(C)C[Si](O)(C=O)C1.[H][H]: activation energy 81.9 ± 0.6 kcal/mol   ΔE +26.4 ± 0.6 kcal/mol  (loss of hydrogen)

---

**O=C=C1CC2=C1C2F**
- C=C1C(=C=C=O)C1F: activation energy 24.1 ± 0.6 kcal/mol   ΔE -29.5 ± 0.6 kcal/mol  (ring opening)

---

**N#CC(O)ON.PCC1=CC1**
- N=C([C@H]1C=C1CP)[C@H](O)ON: activation energy 25.7 ± 0.8 kcal/mol   ΔE -17.5 ± 0.8 kcal/mol  (addition)
- NO[C@H](O)/C=N/[C@H]1C/C1=C/P: activation energy 39.6 ± 0.8 kcal/mol   ΔE -20.3 ± 0.8 kcal/mol  (addition)
- N#C[C@H](ON)O[C@H]1C[C@@H]1CP: activation energy 51.0 ± 0.8 kcal/mol   ΔE -34.5 ± 0.8 kcal/mol  (addition)

---

**CCC(C)(N)C(=N)CO**
- C=C(CC)C(=N)CO.N: activation energy 69.9 ± 0.6 kcal/mol   ΔE +16.3 ± 0.6 kcal/mol  (loss of ammonia)
- C=O.CCC(C)(N)C=N: activation energy 98.7 ± 0.6 kcal/mol   ΔE +23.7 ± 0.6 kcal/mol  (loss of formaldehyde)
- CC.CC(=N)C(=N)CO: activation energy 102.6 ± 0.6 kcal/mol   ΔE +15.4 ± 0.6 kcal/mol  (loss of ethane)